Isomers by computed energy, eV (electronic energies, gas phase; best shapes found; from a machine-learned potential, ±0.03 eV)

isomer,energy
C[C@@H]1CC[C@H](C)C(=O)S1,0.00
C/C=C/CC(C)C(O)=S,0.85
C/C=C\CC(C)C(O)=S,0.86
C=CCCC(C)C(O)=S,0.94
CC(=S)CCC(C)C=O,1.04

isomer,energy
O=C1CC(O)OC1=O,0.00
O=CC(=O)CC(=O)O,0.01
O=CCC(=O)C(=O)O,0.05
C=C(O)C(=O)OC=O,0.31

isomer,energy
CC(C)CCCNC=S,0.00
CC(C)CCC(N)C=S,0.52
CC(C)CC[C@@H]1N[C@H]1S,1.00

isomer,energy
C=C(/C=N/CO)[BH-](C)[NH3+],0.00
CB[C@@H]1COCN[C@H]1N,0.04
CB[C@@H]1COCN[C@@H]1N,0.09
C=C(BC)C(N)NCO,0.49

isomer,energy
CC(C)P(C)S,0.00
CC(S)P(C)C,0.49
CP(C)CCS,0.56

isomer,energy
CCSC(C)(N)C(C)=O,0.00
CCSC(C)(O)C(C)=N,0.23
C=C(SCC)C(C)(N)O,0.50
CCS[C@@]1(C)O[C@]1(C)N,0.81